Loss of isocyanic acid, calculated barrier and reaction energy (gas phase, no zero-point energy; products apart; closed-shell steps only)

barrier, reaction energy in kcal/mol
C=C=C(OC(=N)O)C(C)(C)O>>C=C=C(O)C(C)(C)O.N=C=O  47.6 ± 0.8  -0.5 ± 0.8
N=C(C#CBr)NC=O>>N=C=C=CBr.N=C=O  56.9 ± 0.6  +12.4 ± 0.6
CO/C(C)=N/CC(N)=O>>N=C=O.[CH2-]/[NH+]=C(\C)OC  68.3 ± 0.7  +66.5 ± 0.6
CO/C(CC(C)=O)=N/CC(N)=O>>C=NC(CC(C)=O)OC.N=C=O  78.4 ± 0.8  +31.1 ± 0.8
CO/C(CB(O)O)=N\CC(N)=O>>C=NC(CB(O)O)OC.N=C=O  83.0 ± 0.9  +20.6 ± 0.8
CO/C(CC(N)=O)=N/COC(F)(F)F>>CO/C(C)=N/COC(F)(F)F.N=C=O  84.5 ± 1.0  +14.7 ± 1.0
CO/C(CC(N)=O)=N/Cc1ccc(N)cc1>>CO/C(C)=N/Cc1ccc(N)cc1.N=C=O  85.6 ± 1.1  +16.1 ± 1.1